Lowest calculated barriers found (gas phase, electronic energies; reactants and products apart; closed-shell steps only; machine-learned potential)

Start: CCO[C@@H](F)[C@H](O)CC

| product | barrier (kcal/mol) | reaction energy (kcal/mol) |
|---|---|---|
| CCO/C=C(/O)CC.F | 56.9 ± 0.6 | 20.8 ± 0.6 |
| C/C=C\C(F)OCC.O | 75.7 ± 0.6 | 16.1 ± 0.6 |
| CC.CCOC(F)C=O | 95.0 ± 0.6 | 20.5 ± 0.6 |
| CCC=O.CCOCF | 104.1 ± 0.6 | 18.3 ± 0.6 |

Start: C/N=C1/CC=N[SiH](C)S1

| product | barrier (kcal/mol) | reaction energy (kcal/mol) |
|---|---|---|
| CNC1=CC=N[SiH](C)S1 | 54.1 ± 0.7 | -3.1 ± 0.6 |
| C=N[C@@]12C[C@@H]1N[Si@@H](C)S2 | 66.1 ± 0.7 | 15.8 ± 0.6 |
| C=N[C@@]12C[C@@H]1N[Si@H](C)S2 | 66.2 ± 0.7 | 16.1 ± 0.6 |
| C=NC(=S)C/C=N\[SiH2]C | 66.2 ± 0.6 | 43.5 ± 0.6 |
| C=[SiH]/N=C\CC(=S)NC | 67.5 ± 0.7 | 53.0 ± 0.6 |
| C/N=C1/C=CN[SiH](C)S1 | 69.4 ± 0.6 | -6.2 ± 0.6 |

Start: C=C1C=C(Br)CCC1

| product | barrier (kcal/mol) | reaction energy (kcal/mol) |
|---|---|---|
| CC1=CC(Br)=CCC1 | 70.8 ± 0.6 | 1.1 ± 0.6 |
| BrC12C=C(CCC1)C2 | 72.5 ± 0.6 | 51.0 ± 0.6 |
| C=C1CCC=CC1Br | 73.8 ± 2.1 | 3.3 ± 0.6 |
| C=C1[C@@H]2[C@H](Br)CC[C@H]12 | 81.3 ± 2.1 | 24.3 ± 0.6 |
| BrC1=CCC[C@@H]2C[C@H]12 | 82.2 ± 2.1 | 11.6 ± 0.6 |
| Br.C=C1C=C=CCC1 | 84.8 ± 2.1 | 62.9 ± 0.6 |
| C[C@@]12C=C(Br)C[C@@H]1C2 | 92.1 ± 2.1 | 13.6 ± 0.6 |

Start: CC/C=C\C=N.CC1N=C1C=O

| product | barrier (kcal/mol) | reaction energy (kcal/mol) |
|---|---|---|
| CC/C=C\C=N\[C@@H](O)C1=N[C@H]1C | 26.4 ± 0.8 | -18.8 ± 0.8 |